Easiest reactions found, calculated (gas phase, no zero-point energy; relative to separate molecules; from a machine-learned potential, ±3 kJ/mol)

{"reactant": "C=[N+](C)[O-].Cc1ccccn1", "reactions_kj_mol": [{"product": "CC1=N[C@@H]2CN(C)O[C@@H]2C=C1", "reaction_energy": -3, "barrier": 104, "type": "cycloaddition"}, {"product": "CC1=C[C@@H]2ON(C)C[C@@H]2C=N1", "reaction_energy": 3, "barrier": 107, "type": "[3+2] cycloaddition"}, {"product": "CC1=N[C@@H]2ON(C)C[C@@H]2C=C1", "reaction_energy": -6, "barrier": 115, "type": "cycloaddition"}, {"product": "C=C1C=CC(CN(C)O)C=N1", "reaction_energy": 32, "barrier": 166, "type": "addition"}]}